Calculated reactions and barriers (gas phase, electronic energies; reactants and products apart; ±0.6 kcal/mol)

CO[C:2]1=[CH:3]SC1.NOC(N)(F)[OH:1] → CO[C:2]1([O:1]C(N)(F)ON)CS[CH2:3]1 (addition): broken O1–H4; formed O1–C2, H4–C3; activation energy 38 kcal/mol   energy change -15 kcal/mol


CC1=[CH:1]N(C)C[CH:2]1[Br:3] → CC1=[CH:2]CN(C)[CH:1]1[Br:3] ([1,3] shift of a group): broken C2–Br3; formed C1–Br3; activation energy 12 kcal/mol   energy change -4 kcal/mol

CN1[CH:2]=[C:1](C)[CH:4]([Br:5])[CH2:3]1 → CN1[C@H:2]([Br:5])[C@H:1](C)[CH:4]=[CH:3]1 (rearrangement): broken C3–H6, C4–Br5; formed C1–H6, C2–Br5; activation energy 55 kcal/mol   energy change 0 kcal/mol


C[CH2:1][CH2:2][O:3]/C(O)=[CH:4]/Br → C[CH:1]=[CH2:2].OC(=[O:3])[CH2:4]Br (loss of propene): broken C1–H5, C2–O3; formed C4–H5; activation energy 39 kcal/mol   energy change -8 kcal/mol

CCC[O:1]/[C:2](=C/Br)[OH:3] → BrC=[C:2]=[O:3].CCC[OH:1] (fragmentation): broken O1–C2, O3–H4; formed O1–H4; activation energy 47 kcal/mol   energy change 21 kcal/mol

CCCO/C([OH:1])=[CH:2]/Br → CCCOC(=[O:1])[CH2:2]Br ([1,3] hydrogen shift): broken O1–H3; formed C2–H3; activation energy 50 kcal/mol   energy change -24 kcal/mol

CC[CH2:1][O:2]/C(O)=[CH:3]/Br → CC[CH2:1][CH:3](Br)C(O)=[O:2] ([1,3] shift of a group): broken C1–O2; formed C1–C3; activation energy 64 kcal/mol   energy change -35 kcal/mol